Calculated reaction energies (gas phase, electronic energies; reactants and products apart; closed-shell steps only; machine-learned potential, ±0.6 kcal/mol)

reactant: C/[N:4]=N/[CH:3]([C:2]#[CH:1])[SiH2:5]C
product: C[n:4]1n[cH:3][c:2]([SiH2:5]C)[cH:1]1
bonds: broken C3-Si5; formed C1-N4, C2-Si5
reaction energy: -64.6 kcal/mol

reactant: C#C[CH:1](/N=[N:2]/C)[SiH2]C
product: C#C/[C:1](=N/[NH:2]C)[SiH2]C
bonds: broken C1-H3; formed N2-H3
reaction energy: -1.8 kcal/mol

reactant: C[SiH2]C([C:2]#[CH:1])/[N:3]=N/[CH3:4]
product: C[SiH2]C1[C:2](=[CH2:1])[N:3]1N=[CH2:4]
bonds: broken C4-H5; formed C1-H5, C2-N3
reaction energy: 6.4 kcal/mol

reactant: C/N=N/[CH:2](C#[CH:1])[SiH2:3][CH3:4]
product: C/N=N/[CH:2]=C=[CH2:1].[SiH2:3]=[CH2:4]
bonds: broken C2-Si3, C4-H5; formed C1-H5
reaction energy: 49.6 kcal/mol

* * *

reactant: CP(C)CC(C=[N+]=[N-:2])=[O:1]
product: CP(C)Cc1cn[n:2][o:1]1
bonds: formed O1-N2
reaction energy: 5.5 kcal/mol

reactant: C[P:2](C)CC(=O)C=[N+]=[N-:1]
product: C[P:2]1(C)=[N:1]N=CC(=O)C1
bonds: formed N1-P2
reaction energy: 0.1 kcal/mol

reactant: CP(C)[CH2:1][C:2](=O)[CH:3]=[N+:4]=[N-]
product: CP(C)[CH2:1][CH:3]=[C:2]=O.N#[N:4]
bonds: broken C1-C2, C3-N4; formed C1-C3
reaction energy: -32.3 kcal/mol

reactant: CP(C)[CH2:1]C(=O)C=[N+]=[N-:2]
product: CP(C)[CH:1]1C(=O)C=N[NH:2]1
bonds: broken C1-H3; formed C1-N2, N2-H3
reaction energy: -6.8 kcal/mol

reactant: C[P:2](CC(=O)C=[N+]=[N-:1])[CH3:3]
product: C[P:2]1CC(=O)C=N[N:1]1[CH3:3]
bonds: broken P2-C3; formed N1-P2, N1-C3
reaction energy: -9.1 kcal/mol

* * *

reactant: CO/C(C(N)=[C:2]=O)=[CH:1]\C
product: COC1=C(N)[C:2](=O)[CH:1]1C
bonds: formed C1-C2
reaction energy: -13.0 kcal/mol

reactant: CO/C(C([NH2:2])=[C:3]=O)=[CH:1]\C
product: CO/C(=C1/[NH:2][C:3]1=O)[CH2:1]C
bonds: broken N2-H4; formed C1-H4, N2-C3
reaction energy: 14.3 kcal/mol

reactant: C/[CH:1]=C(/C(N)=C=O)[O:2][CH3:3]
product: C[CH:1](C(C(N)=C=O)=[O:2])[CH3:3]
bonds: broken O2-C3; formed C1-C3
reaction energy: -29.1 kcal/mol

reactant: CO/[C:2](=C\[CH3:1])C(N)=[C:3]=[O:4]
product: CO[C:2]1(C=[CH2:1])C(N)=[C:3]1[OH:4]
bonds: broken C1-H5; formed C2-C3, O4-H5
reaction energy: 34.7 kcal/mol

reactant: C/C=C(\OC)C([NH2:1])=[C:2]=O
product: C/C=C(\OC)C(=[NH:1])[CH:2]=O
bonds: broken N1-H3; formed C2-H3
reaction energy: -8.7 kcal/mol

* * *

reactant: C[C@H]1C[C@@H]([N:1]([CH3:2])[Cl:3])C1
product: C[C@H]1C[C@@H]([N:1]=[CH2:2])C1.[ClH:3]
bonds: broken N1-Cl3, C2-H4; formed Cl3-H4
reaction energy: -7.7 kcal/mol

reactant: C[N:2]([C@H:1]1C[C@@H](C)C1)[Cl:3]
product: CC1C[C:1](=[N:2]C)C1.[ClH:3]
bonds: broken C1-H4, N2-Cl3; formed Cl3-H4
reaction energy: -11.5 kcal/mol

* * *

reactant: C[CH:1]1N(O)C(=[C:4]=C=O)[O:3][CH2:2]1
product: C[C:1](N(O)C(=[O:3])[CH:4]=C=O)=[CH2:2]
bonds: broken C1-H5, C2-O3; formed C4-H5
reaction energy: -14.9 kcal/mol

reactant: O=C=C=C1OC[CH:2]([CH3:1])[N:3]1O
product: O=C=C=C(OC[CH:2]=[CH2:1])[NH:3]O
bonds: broken C1-H4, C2-N3; formed N3-H4
reaction energy: 19.1 kcal/mol

reactant: CC1N(O)[C:3](=C=C=O)[O:2][CH2:1]1
product: CC(N(O)[CH:3]=C=C=O)[CH:1]=[O:2]
bonds: broken C1-H4, O2-C3; formed C3-H4
reaction energy: 8.8 kcal/mol

reactant: CC1N(O)[C:3](=C=[C:4]=O)[O:2][CH2:1]1
product: CC(N(O)[C:3]#C[CH:4]=O)[CH:1]=[O:2]
bonds: broken C1-H5, O2-C3; formed C4-H5
reaction energy: 27.0 kcal/mol

* * *

reactant: C/[N:2]=N/C=[N:3]/O.C1CSO[CH2:1]O1
product: C[N:2](/N=C\[NH:3]O)[CH:1]1OCCSO1
bonds: broken C1-H4; formed C1-N2, H4-N3
reaction energy: -12.3 kcal/mol